Calculated barriers for different R in [R]C(C=C)OC(C)=O (loss of acetic acid) (gas phase, no zero-point energy; products apart; closed-shell steps only; lowest routes found; ±0.02 eV)

R = bromo: C=CC(Br)OC(C)=O → C=C=CBr.CC(=O)O

barrier relative to R = H, reaction energy (eV)
R = methylsulfinyl, -0.03, +1.09
R = fluoromethyl, -0.04, +1.11
R = bromo, +0.06, +1.20
R = chloro, +0.03, +1.23
R = amino, -0.87, +1.35
R = acetyl, +0.05, +0.95
R = silyl, -0.26, +0.77
R = cyanomethyl, -0.02, +1.17
R = trifluoromethoxy, -0.03, +1.40
R = carbamoyl, -0.12, +0.97
R = difluoromethyl, +0.04, +1.07
R = 4-pyridyl, -0.19, +0.94
R = methoxycarbonyl, +0.04, +0.99
R = aminomethyl, -0.19, +1.14
R = 4-chlorophenyl, -0.29, +0.96
R = fluoro, +0.09, +1.52
R = mercapto, -0.29, +1.15
R = acetoxy, -0.17, +1.38
R = tert-butyl, -0.19, +1.10
R = cyano, +0.01, +0.91
R = H, 0.00, +1.07
R = hydroxy, -0.31, +1.46
R = trifluoromethyl, +0.10, +1.08
R = dimethylphosphino, -0.44, +0.93
R = 2-oxopropyl, -0.11, +1.14
(R = H: 2.83 eV)